Isomers, calculated energies in kcal/mol (electronic energies, gas phase; best shapes found; machine-learned potential, ±0.5 kcal/mol)

| isomer | energy |
|---|---|
| C[C@@H](C=O)[C@@H](C)ON | 0 |
| C[C@@H]1[C@@H](C)OO[C@H]1N | 10 |
| C[C@@H](C=N)[C@@H](C)OO | 26 |

| isomer | energy |
|---|---|
| O=C1COC(=O)C1O | 0 |
| O=C1C(O)=COC1O | 14 |
| O=C1COC(O)C1=O | 18 |
| O=CC(=O)C(=O)CO | 23 |
| O=C1CO[C@H]2O[C@@]12O | 29 |
| O=C1[C@H]2OC[C@]1(O)O2 | 39 |